Calculated reaction path (gas phase, electronic energies; ±3 kJ/mol)

CC/C(C#CN)=N/O → CC/C(C=C=[NH2+])=N/[O-] ([1,4] hydrogen shift)

16
reactant, positions in Å
C -0.07 1.06 1.99
C -1.12 1.03 0.89
C -0.53 0.70 -0.45
C 0.12 -0.56 -0.65
C 0.68 -1.61 -0.87
N 1.31 -2.77 -1.17
N -0.62 1.58 -1.38
O -0.06 1.25 -2.59
H 0.45 0.10 2.06
H 0.67 1.83 1.80
H -0.53 1.26 2.96
H -1.62 1.99 0.80
H -1.88 0.28 1.13
H 2.22 -2.87 -0.75
H 0.74 -3.60 -1.03
H 0.31 0.35 -2.50

16
transition state, 146 kJ/mol above the reactant
C 0.10 0.76 1.75
C -1.00 0.90 0.69
C -0.49 0.80 -0.71
C 0.13 -0.35 -1.30
C 0.31 -1.55 -0.85
N 1.00 -2.48 -0.27
N -0.59 1.83 -1.55
O -0.16 1.70 -2.73
H 0.59 -0.21 1.68
H 0.86 1.53 1.62
H -0.32 0.86 2.75
H -1.49 1.87 0.78
H -1.76 0.13 0.86
H 1.94 -2.31 0.07
H 0.63 -3.41 -0.16
H 0.32 -0.04 -2.37

16
product, +125 kJ/mol relative to the reactant
C 0.32 0.85 1.69
C -0.81 0.72 0.66
C -0.32 0.66 -0.75
C -0.07 -0.46 -1.46
C -0.36 -1.79 -1.04
N 0.46 -2.37 -0.21
N -0.08 1.94 -1.33
O 0.18 1.96 -2.52
H 0.97 -0.02 1.66
H 0.92 1.73 1.48
H -0.08 0.94 2.70
H -1.47 1.58 0.76
H -1.40 -0.17 0.87
H 1.31 -1.94 0.13
H 0.26 -3.30 0.12
H 0.24 -0.32 -2.50

Bond lengths, start to saddle to product (Å; atoms in order): O8-H16 0.97, 1.84, 2.28; C4-H16 2.07, 1.13, 1.09


C#CC1=CS/C1=C(\C)O → C#CC(=C=C(C)O)C=S (ring opening)

15
reactant, positions in Å
C -0.14 -3.21 1.18
C -0.24 -2.01 1.27
C -0.36 -0.61 1.38
C -0.69 0.20 2.42
S -0.57 1.74 1.56
C -0.18 0.45 0.38
C 0.15 0.54 -0.91
C 0.26 1.83 -1.65
O 0.41 -0.60 -1.61
H -0.05 -4.27 1.09
H -0.95 0.02 3.45
H 1.27 1.96 -2.04
H 0.03 2.67 -1.00
H -0.43 1.84 -2.49
H 0.61 -0.36 -2.52

15
transition state, 156 kJ/mol above the reactant
C -1.10 -3.09 1.30
C -0.77 -1.93 1.30
C -0.39 -0.56 1.31
C -0.30 0.29 2.42
S -0.29 1.89 1.93
C -0.10 0.20 0.19
C 0.43 0.45 -1.00
C 0.11 1.66 -1.80
O 1.34 -0.43 -1.52
H -1.38 -4.11 1.30
H -0.21 -0.03 3.45
H 1.02 2.22 -2.02
H -0.58 2.31 -1.26
H -0.35 1.38 -2.75
H 1.71 -0.04 -2.32

15
product, +71 kJ/mol relative to the reactant
C -1.55 -2.71 1.60
C -0.95 -1.69 1.39
C -0.24 -0.45 1.21
C -0.08 0.39 2.41
S 0.51 1.90 2.45
C 0.25 -0.10 0.03
C 0.70 0.37 -1.10
C -0.12 1.24 -2.00
O 1.97 0.07 -1.52
H -2.09 -3.61 1.77
H -0.42 -0.08 3.33
H 0.38 2.20 -2.14
H -1.10 1.41 -1.56
H -0.25 0.76 -2.97
H 2.12 0.50 -2.37

Bond lengths, start to saddle to product (Å; atoms in order): S5-C6 1.79, 2.44, 3.15


CN[C@@](C)(F)[C@@H](C)CS → C=C(NC)C(C)CS.F (loss of hydrogen fluoride)

23
reactant, positions in Å
C -0.44 2.19 -1.30
N -0.61 0.97 -0.51
C 0.57 0.41 0.04
C 1.60 0.10 -1.02
F 1.20 1.36 0.91
C 0.26 -0.79 0.95
C -0.71 -0.45 2.08
C -0.14 -2.06 0.20
S -1.81 -2.13 -0.51
H -1.42 2.57 -1.56
H 0.11 2.97 -0.77
H 0.09 1.96 -2.22
H -1.29 1.13 0.22
H 1.17 -0.50 -1.82
H 2.43 -0.44 -0.57
H 1.99 1.03 -1.44
H 1.23 -1.02 1.40
H -1.72 -0.29 1.70
H -0.37 0.43 2.62
H -0.76 -1.28 2.78
H 0.58 -2.29 -0.58
H -0.13 -2.89 0.90
H -1.71 -1.00 -1.22

23
transition state, 148 kJ/mol above the reactant
C -0.29 2.35 -1.02
N -0.53 1.07 -0.37
C 0.38 0.16 -0.23
C 1.68 0.26 -0.87
F 1.69 1.41 1.39
C 0.12 -0.99 0.70
C -0.72 -0.59 1.91
C -0.44 -2.19 -0.07
S -2.09 -1.97 -0.80
H -1.20 2.94 -0.96
H 0.52 2.85 -0.49
H -0.02 2.21 -2.06
H -1.32 1.01 0.24
H 2.17 -0.70 -0.98
H 2.10 0.85 0.06
H 1.71 0.86 -1.78
H 1.11 -1.27 1.06
H -1.76 -0.39 1.64
H -0.26 0.28 2.37
H -0.73 -1.41 2.62
H 0.25 -2.51 -0.85
H -0.56 -3.02 0.63
H -1.70 -1.24 -1.85

23
product, +38 kJ/mol relative to the reactant
C -0.31 2.19 -1.27
N -0.57 0.95 -0.57
C 0.45 0.08 -0.31
C 1.68 0.19 -0.85
F 2.02 1.85 1.59
C 0.12 -1.07 0.62
C -0.63 -0.64 1.88
C -0.58 -2.22 -0.12
S -2.29 -1.94 -0.65
H -1.22 2.79 -1.29
H 0.48 2.77 -0.78
H -0.00 1.99 -2.29
H -1.30 0.99 0.12
H 2.41 -0.58 -0.66
H 1.95 1.31 0.83
H 1.93 0.96 -1.56
H 1.08 -1.48 0.93
H -1.65 -0.33 1.66
H -0.11 0.19 2.37
H -0.69 -1.47 2.58
H 0.01 -2.52 -0.98
H -0.65 -3.08 0.56
H -2.02 -0.96 -1.52

Changing bonds at start, saddle and product (Å; atoms numbered as listed): C3-F5 1.43, 2.43, 3.04; C4-H15 1.09, 1.18, 2.04; F5-H15 2.64, 1.50, 0.94